Easiest calculated reactions found for C=C/C=C/c1ccc(F)cc1, by partner (electronic energies, gas phase; relative to separate molecules; closed-shell steps only; from a machine-learned potential, ±1 kcal/mol)

barrier and reaction energy in kcal/mol
formonitrile oxide → Fc1ccc(/C=C/C2CC=NO2)cc1   12.0   -41.8
nitrone → C=C[C@H]1ON(C)C[C@@H]1c1ccc(F)cc1   16.7   -24.9
1,3-butadiene → C=C[C@H]1CC=CC[C@@H]1c1ccc(F)cc1   23.4   -36.4
hydrogen bromide → CC(Br)/C=C/c1ccc(F)cc1   25.4   -18.8
hydrogen sulfide → C/C=C\C(S)c1ccc(F)cc1   31.8   -13.5
phosphine → C/C=C\C(P)c1ccc(F)cc1   32.1   -17.5
nitric acid → C=C[C@H]1ON(O)O[C@@H]1c1ccc(F)cc1   32.5   -3.5
formic acid → O[C@H]1OCC=C[C@H]1c1ccc(F)cc1   37.0   -5.8
ammonia → C=CCC(N)c1ccc(F)cc1   55.7   -8.4
water → C/C=C\C(O)c1ccc(F)cc1   55.9   -5.7